Computed activation energies (electronic energies, gas phase; relative to separate molecules; ±0.6 kcal/mol)

reactant: N[OH:3].O=[C:1]=Cc1scc[cH:2]1
product: N[O:3][C:1](=O)/C=C1/SC=C[CH2:2]1
bonds: broken O3–H4; formed C1–O3, C2–H4
barrier: 23.2 kcal/mol

reactant: N[OH:3].O=[C:2]=[CH:1]c1cccs1
product: N[O:3][C:2](=O)[CH2:1]c1cccs1
bonds: broken O3–H4; formed C1–H4, C2–O3
barrier: 35.7 kcal/mol

reactant: C=[C:1]=[O:2].c1n[cH:4][nH][cH:3]1
product: C=[C:1]1[O:2][C@H:3]2C=N[C@@H:4]1N2
bonds: formed C1–C4, O2–C3
barrier: 27.6 kcal/mol

reactant: O=[C:2]=[CH2:1].c1n[cH:4][nH][cH:3]1
product: O=[C:2]1[CH2:1][C@@H:4]2N=C[C@H:3]1N2
bonds: formed C1–C4, C2–C3
barrier: 38.3 kcal/mol

reactant: O=[C:2]=[CH2:1].c1n[cH:3]c[nH:4]1
product: O=[C:2]([CH3:1])[CH:3]1C=[N:4]C=N1
bonds: broken N4–H5; formed C1–H5, C2–C3
barrier: 40.4 kcal/mol

reactant: C=[C:1]=[O:2].c1c[nH:3]cn1
product: C=[C:1]([OH:2])[n:3]1ccnc1
bonds: broken N3–H4; formed C1–N3, O2–H4
barrier: 46.5 kcal/mol